Isomers by computed energy, kcal/mol (electronic energies, gas phase; best shapes found; machine-learned potential, ±0.6 kcal/mol)

CC1OC(=O)CCS1  0
CC(=O)SCCC=O  6
C=CSCCC(=O)O  7
CCOC(=O)CC=S  13
C=COC(=O)CCS  16
CC1OC(O)=CCS1  17

C=NN(SC)C(=O)O  0
C=N/[N+]([S-])=C(/O)OC  24
C=NN1SC1(O)OC  41